Easiest computed reactions found for N#C/C=C/CCl, by partner (electronic energies, gas phase; relative to separate molecules; from a machine-learned potential, ±0.7 kcal/mol)

| partner | products | barrier (kcal/mol) | reaction energy (kcal/mol) |
|---|---|---|---|
| formonitrile oxide | N#C[C@@H]1C=NO[C@H]1CCl | 12 | -42 |
| nitrone | CN1CN=C(/C=C/CCl)O1 | 13 | -25 |
| cyclopentadiene | N#C[C@@H]1[C@@H](CCl)[C@@H]2C=C[C@H]1C2 | 16 | -29 |
| phenol | N=C(/C=C/CCl)C1C=CC=CC1=O | 34 | +11 |
| N,N-dimethylvinylamine | CN(C)CCC(C#N)/C=C/Cl | 38 | -19 |
| phosphine | N#CCC(P)CCl | 45 | -25 |
| silane | [SiH3]N=C=CCCCl | 47 | -20 |